Easiest computed reactions found for N=CS, by partner (gas phase, electronic energies; reactants and products apart)

acetic acid: CC(=O)OC(N)S, barrier 45 ± 2 kJ/mol, ΔE -48 ± 2 kJ/mol
hydroxyborane: OBNCS, barrier 71 ± 2 kJ/mol, ΔE -223 ± 1 kJ/mol
2-methoxybutadiene: C=CC(C)(NC=S)OC, barrier 88 ± 3 kJ/mol, ΔE -102 ± 3 kJ/mol
hydrogen sulfide: NC(S)S, barrier 135 ± 2 kJ/mol, ΔE -54 ± 1 kJ/mol
aniline: N=C1C=CC=C[C@@H]1[C@H](N)S, barrier 135 ± 3 kJ/mol, ΔE 39 ± 3 kJ/mol
ammonia: N=CN.S, barrier 156 ± 1 kJ/mol, ΔE -19 ± 1 kJ/mol